Easiest reactions found, calculated (electronic energies, gas phase; reactants and products apart; closed-shell steps only; from a machine-learned potential)

**F[C@@]1(OCS)SOC[C@H]1Cl**

| product | reaction energy (kcal/mol) | barrier (kcal/mol) |
|---|---|---|
| C=S.O[C@]1(F)SOC[C@H]1Cl | 17.6 ± 0.7 | 48.8 ± 0.7 |

**CC(C)[C@@H]1C[Si@H](P)[C@]1(O)S**

| product | reaction energy (kcal/mol) | barrier (kcal/mol) |
|---|---|---|
| CC(C)[C@@H]1C[Si@H](P)C1=S.O | 12.1 ± 0.7 | 40.8 ± 0.7 |
| CC(C)[C@@H]1C[Si@H](P)C1=O.S | 13.8 ± 0.7 | 42.8 ± 0.7 |
| CC(C)[C@H](C)[C@@](O)(S)[SiH]=P | 14.8 ± 0.7 | 59.8 ± 0.7 |
| CC(C)CC[SiH](P)C(=O)S | -13.4 ± 0.7 | 76.2 ± 0.7 |

**CC(=S)C(=S)Cl.ON1CCC1Br**

| product | reaction energy (kcal/mol) | barrier (kcal/mol) |
|---|---|---|
| C/C(SON1CCC1Br)=C(/S)Cl | -5.0 ± 0.8 | 26.1 ± 0.8 |
| CC(=S)C(=S)ON1CCC1Br.Cl | -9.4 ± 0.9 | 29.9 ± 0.9 |

**CC1=C(C(C)(C)N)CCC1**

| product | reaction energy (kcal/mol) | barrier (kcal/mol) |
|---|---|---|
| C=C(C)C1=C(C)CCC1.N | 11.9 ± 0.7 | 72.2 ± 0.7 |
| C.C=C1CCC/C1=C(\C)N | 13.9 ± 0.7 | 75.0 ± 0.7 |
| CC(C)(N)[C@@H]1[C@@H]2CC[C@@]21C | 33.7 ± 0.7 | 80.3 ± 2.1 |
| CC(C)=N.CC1=CCCC1 | 14.8 ± 0.7 | 99.9 ± 0.7 |